[R]C=CCCl with cyclopentadiene ([4+2] cycloaddition): computed barriers for 5 substituents R (gas phase, no zero-point energy; relative to separate molecules; lowest routes found; ±0.8 kcal/mol)

R = silyl: C1=CCC=C1.[SiH3]/C=C/CCl → [SiH3][C@H]1[C@H](CCl)[C@@H]2C=C[C@H]1C2

| R | barrier (kcal/mol) | reaction energy (kcal/mol) |
|---|---|---|
| 2-furyl | 17 | -26 |
| hydroxymethyl | 22 | -30 |
| H | 19 | -29 |
| silyl | 15 | -28 |
| ethyl | 21 | -29 |